Isomers by computed energy, kJ/mol (gas phase, no zero-point energy; best shapes found)

N[Si@]1(CO)CSP2CNC[C@@H]21  0
C=NC[C@H]1PSC[Si@]1(N)CO  72 ± 3
C=NC[C@@H](PSC)[Si@@]1(N)CO1  121 ± 3
C=NC/C=P/SC[SiH](N)CO  202 ± 3

---

C[C@@H](C1=CC=CC1)[C@H](C)F  0
C=C(F)C(C)C1=CCCC1  24 ± 3
C[C@H]1[C@]2(C=CCC2)[C@@]1(C)F  53 ± 3

---

C[C@H]1[C@@H](CO)CC[C@H]1C  0
CC(C)[C@H](C)[C@H](C)C=O  15 ± 2
C=C(CO)C(C)C(C)C  63 ± 2
CC(C)[C@H](C)[C@@]1(C)CO1  87 ± 2

---

CC1=C(C(=S)Br)[C@H](Cl)[C@H]1C  0
C/C=C(C)/C(=C/Cl)C(=S)Br  10 ± 3
C=C[C@]1(C)/C(=C/Cl)[C@@]1(S)Br  117 ± 3

---

C=C/C=C(\C=C\C)C(C)=O  0
C#CCC(C)/C=C/C(C)=O  68 ± 2
C=C=CC(/C=C/C)C(C)=O  78 ± 2
C=C=CC(/C=C/C)=C(\C)O  91 ± 2

---

CCC(C)CS[SiH3]  0
CCC([SiH3])(S)CC  68 ± 2
CCC(C)([SiH3])CS  72 ± 2

---

C=CC(C)(O[SiH3])SCC  0
CCS/C(C)=C(/[SiH3])CO  106 ± 3
CCOCC([SiH3])C(C)=S  111 ± 3
CCS[C@]1(C)OC[C@@H]1[SiH3]  138 ± 3

---

C[C@H]1CSN[C@@H]1CN  0
C=C(C)C(CN)NS  73 ± 2
CC1(C)NCC1NS  97 ± 2
C[C-]1C[NH2+]CC1NS  318 ± 2

---

CC(C=S)CF  0
FCCCC=S  4 ± 2
F/C=C/CCS  7 ± 2
FC[C@H]1C[C@H]1S  31 ± 2

---

CC(C)N(O)C(=O)F  0
CC(C)N1OC1(O)F  90 ± 2
CC(C)/[N+]([O-])=C(/O)F  91 ± 2